Computed reactions, easiest found (gas phase, no zero-point energy; relative to separate molecules; products apart, ions in contact; machine-learned potential, ±0.8 kcal/mol)

Reactions of NC(=O)CCCl.[N-]=[N+]=N

| product | reaction energy (kcal/mol) | barrier (kcal/mol) |
|---|---|---|
| [N-]=[N+]=NC(N)(O)CCCl | 3 | 22 |
| NC1(CCCl)NN=NO1 | 18 | 36 |
| [Cl-].[N-]=[N+]=NCCC(=[NH2+])O | 7 | 37 |
| NC1(CCCl)N=NNO1 | 33 | 53 |


Reactions of ClCCc1cccs1.[N-]=[N+]=N

| product | reaction energy (kcal/mol) | barrier (kcal/mol) |
|---|---|---|
| ClCCC1=C[C@@H]2NN=N[C@@H]2S1 | -5 | 30 |
| ClCC[C@@]12N=NN[C@@H]1C=CS2 | -5 | 31 |
| ClCC[C@@]12NN=N[C@@H]1C=CS2 | -6 | 32 |
| [N-]=[N+]=NC1C=C(CCCl)SC1 | 1 | 47 |


Reactions of CCCl.[N-]=[N+]=N

| product | reaction energy (kcal/mol) | barrier (kcal/mol) |
|---|---|---|
| CC[Cl+][NH-].N#N | 22 | 43 |
| CCN=[N+]=[N-].Cl | 0 | 62 |


Reactions of Br.CC(Cl)Cc1ccccc1

| product | reaction energy (kcal/mol) | barrier (kcal/mol) |
|---|---|---|
| C[C@@H](Cl)C[C@@]1(Br)C=CC=CC1 | 15 | 40 |
| C[C@@H](Cl)C[C@H]1C=C[C@H](Br)C=C1 | 15 | 41 |
| C[C@@H](Cl)CC1=CC[C@H](Br)C=C1 | 13 | 43 |
| C[C@@H](Cl)C[C@H]1C=CC=C[C@@H]1Br | 16 | 45 |